Calculated reactions, lowest barriers found (gas phase, no zero-point energy; products apart)

Reactant: CC(CC(C)(C)O)/N=C/N
Product: CC(CC(C)(C)O)NC=N
Barrier: 206 ± 3 kJ/mol
Reaction energy: -5 ± 3 kJ/mol

Reactant: CC(CC(C)(C)O)/N=C/N
Product: C.CC(=O)CC(C)/N=C/N
Barrier: 374 ± 3 kJ/mol
Reaction energy: +36 ± 3 kJ/mol

Reactant: CC(CC(C)(C)O)/N=C/N
Product: CC(C)/N=C/N.CC(C)=O
Barrier: 374 ± 3 kJ/mol
Reaction energy: +50 ± 3 kJ/mol

Reactant: [SiH3]C1(Cl)C[O+]1[BH-]1CC1CS
Product: C=CCS.[SiH3]C1(Cl)CBO1
Barrier: 115 ± 3 kJ/mol
Reaction energy: -197 ± 3 kJ/mol

Reactant: [SiH3]C1(Cl)C[O+]1[BH-]1CC1CS
Product: [SiH3][C@]1(Cl)COB[C@@H](CS)C1
Barrier: 116 ± 9 kJ/mol
Reaction energy: -379 ± 3 kJ/mol

Reactant: [SiH3]C1(Cl)C[O+]1[BH-]1CC1CS
Product: [SiH3][C@]1(Cl)CC[C@H](CS)BO1
Barrier: 171 ± 4 kJ/mol
Reaction energy: -375 ± 3 kJ/mol

Reactant: [SiH3]C1(Cl)C[O+]1[BH-]1CC1CS
Product: [SiH3][C@]1(Cl)C[C@@H](CS)CBO1
Barrier: 180 ± 4 kJ/mol
Reaction energy: -387 ± 3 kJ/mol

Reactant: CC(N)(COCO)C(=O)O
Product: C=O.CC(N)(CO)C(=O)O
Barrier: 206 ± 3 kJ/mol
Reaction energy: +69 ± 3 kJ/mol

Reactant: CC(N)(COCO)C(=O)O
Product: CC([NH3+])([CH-]OCO)C(=O)O
Barrier: 294 ± 3 kJ/mol
Reaction energy: +284 ± 3 kJ/mol

Reactant: CC(N)(COCO)C(=O)O
Product: CC(N)(C=O)C(=O)O.CO
Barrier: 323 ± 3 kJ/mol
Reaction energy: +66 ± 3 kJ/mol

Reactant: CC(N)(COCO)C(=O)O
Product: CC(N)COCO.O=C=O
Barrier: 347 ± 3 kJ/mol
Reaction energy: -11 ± 3 kJ/mol